Calculated reactions, lowest barriers found (gas phase, electronic energies; products apart)

Start: B/C(Br)=C1/OCC=CN1CC
1. B/C(Br)=C([O-])\[N+](=C/C=C)CC; energy change 8.4 ± 0.8 kcal/mol   activation energy 31.5 ± 0.8 kcal/mol  (ring opening)
2. CCN1CC2BC(Br)=C1OC2; energy change 29.4 ± 0.8 kcal/mol   activation energy 56.6 ± 0.8 kcal/mol

Start: N=CC1(N)[SiH2]CN1[SiH3]
1. NC1=CN[SiH2]CN1[SiH3]; energy change -35.5 ± 0.6 kcal/mol   activation energy 22.3 ± 0.8 kcal/mol  ([1,3] shift of a group)
2. N=C1C(N)[SiH2]CN1[SiH3]; energy change -28.0 ± 0.6 kcal/mol   activation energy 26.7 ± 0.6 kcal/mol
3. N=CC(=N)[SiH2]CN[SiH3]; energy change -5.1 ± 0.6 kcal/mol   activation energy 40.4 ± 2.1 kcal/mol
4. C=[SiH2].N=C/C(N)=N/[SiH3]; energy change 21.6 ± 0.6 kcal/mol   activation energy 53.9 ± 0.6 kcal/mol  (retro-[2+2] cycloaddition)
5. N=CC1(N)[SiH-]C[NH+]1[SiH3]; energy change 33.0 ± 0.6 kcal/mol   activation energy 54.8 ± 0.6 kcal/mol  (hydrogen shift)

Start: C=CC1(C)C=C(C=N)NC1
1. C[C@@H]1[C@@H]2C(C=N)=NC[C@]12C; energy change -2.3 ± 0.7 kcal/mol   activation energy 44.8 ± 0.7 kcal/mol
2. C=N/C(C=N)=C\C(C)=C/C; energy change 13.5 ± 0.7 kcal/mol   activation energy 54.7 ± 0.7 kcal/mol
3. C[C@@]12CNC3=CNC[C@@H]1[C@H]32; energy change 26.5 ± 0.7 kcal/mol   activation energy 61.7 ± 0.7 kcal/mol
4. C=C[C@@]1(C)CN[C@@]2(C=N2)C1; energy change 27.8 ± 0.7 kcal/mol   activation energy 68.4 ± 0.8 kcal/mol